Loss of carbon dioxide, calculated barrier and reaction energy (electronic energies, gas phase; products apart; closed-shell steps only; ±2 kJ/mol)

(barrier, reaction energy; kJ/mol)
O=C1OOC2C(O)=C2S1 → O=C=O.O=CC(O)=C=S: 25, -455
C=C=NC(=O)O → CC#N.O=C=O: 117, -156
C=C=NC(=O)O → C=C=N.O=C=O: 165, -40
CN(CCS)C(=O)O → CNCCS.O=C=O: 175, 23
O=C(O)ONC1=CCC1 → O=C=O.ONC1=CCC1: 190, -13
CC1(OC=O)C=CC1 → CC1=CCC1.O=C=O: 202, -76